Calculated start, saddle point and product (electronic energies, gas phase; machine-learned potential, ±0.6 kcal/mol)

C#CCC(Cl)CCC#N → C#C/C=C/CCC#N.Cl (loss of hydrogen chloride)

17
reactant, positions in Å
C -0.0 1.0 -0.8
C 0.5 0.5 0.5
Cl 0.8 1.8 1.7
C -0.1 -0.0 -1.9
C -0.5 0.6 -3.2
N -0.9 1.1 -4.2
C -0.5 -0.5 1.2
C 0.0 -1.2 2.4
C 0.5 -1.7 3.3
H 0.7 1.8 -1.1
H -1.0 1.5 -0.6
H 1.5 -0.0 0.4
H 0.9 -0.5 -2.1
H -0.7 -0.8 -1.7
H -1.4 0.0 1.4
H -0.7 -1.3 0.4
H 0.9 -2.2 4.2

17
transition state, 58.5 kcal/mol above the reactant
C 0.0 0.9 -0.9
C 0.4 0.3 0.5
Cl 0.0 2.4 1.8
C 0.2 -0.1 -1.9
C -0.1 0.4 -3.3
N -0.4 0.8 -4.3
C -0.6 -0.4 1.2
C -0.1 -1.3 2.2
C 0.2 -2.1 3.1
H 0.6 1.8 -1.1
H -1.0 1.2 -0.9
H 1.4 0.4 0.8
H 1.3 -0.5 -1.9
H -0.4 -1.0 -1.7
H -0.6 0.8 1.7
H -1.5 -0.6 0.8
H 0.5 -2.8 3.8

17
product, +12.1 kcal/mol relative to the reactant
C -0.1 0.6 -0.9
C 0.3 -0.2 0.3
Cl -0.2 3.0 2.1
C 0.4 -0.2 -2.2
C 0.0 0.5 -3.4
N -0.3 1.1 -4.4
C -0.6 -0.6 1.2
C -0.2 -1.3 2.4
C 0.1 -1.9 3.4
H 0.3 1.6 -0.9
H -1.2 0.6 -1.0
H 1.3 -0.3 0.5
H 1.5 -0.3 -2.2
H -0.0 -1.2 -2.2
H -0.1 1.7 1.9
H -1.7 -0.5 1.0
H 0.3 -2.4 4.3

Changing bonds at start, saddle and product (Å; atoms numbered as listed): C2–Cl3 1.79, 2.49, 3.66; C7–H15 1.09, 1.28, 2.52; Cl3–H15 2.86, 1.78, 1.28